Addition: 6 computed examples (gas phase, no zero-point energy; relative to separate molecules; closed-shell steps only)

(barrier, reaction energy; kJ/mol)
C=P.CSCC(=O)OC(C)=O → CS/C=C(/OCP)OC(C)=O: 155 ± 3, +22 ± 3
C=C/C=C/OC.CC(=O)CCF → C=CCC(OC)O/C(C)=C\CF: 158 ± 4, +1 ± 4
C=[N+]=[N-].CC#CCF → C=C=C(CF)[N+](C)=[N-]: 192 ± 2, +34 ± 2
C=CC=C.CC(=O)NCF → C=CC(C)CC(=O)NCF: 233 ± 9, -87 ± 3
CC(=O)OC(=O)CC(F)F.P → CC(OP)OC(=O)CC(F)F: 278 ± 3, -49 ± 3
CC(=O)CCF.Nc1ccccc1 → CC(=O)C[C@@H](F)[C@H]1C=CCC=C1N: 340 ± 4, +30 ± 4